Reactions found by calculation (gas phase, no zero-point energy; reactants and products apart; from a machine-learned potential)

reactant: CC[C:3](C)(N=[O:4])[S:2][CH2:1]C
product: CC/[C:3](C)=N\[OH:4].C[CH:1]=[S:2]
bonds: broken C1–H5, S2–C3; formed O4–H5
barrier: 1.41 ± 0.03 eV
reaction energy: 0.21 ± 0.03 eV

reactant: CCC(C)([S:2][CH2:1]C)[N:3]=O
product: CCC(C)([S-:2])[N+:3](=O)[CH2:1]C
bonds: broken C1–S2; formed C1–N3
barrier: 2.29 ± 0.03 eV
reaction energy: 0.53 ± 0.03 eV

reactant: CCS[C:1](C)([CH2:2][CH3:3])[N:4]=O
product: CCS[C:1](C)([CH2:2][N:4]=O)[CH3:3]
bonds: broken C1–N4, C2–C3; formed C1–C3, C2–N4
barrier: 4.35 ± 0.09 eV
reaction energy: 0.16 ± 0.03 eV

reactant: BrC1=[N:3]C[CH2:4]1.CCS[CH:1]=[O:2]
product: CCS[CH:1]([OH:2])[N:3]1C[CH:4]=C1Br
bonds: broken C4–H5; formed C1–N3, O2–H5
barrier: 1.89 ± 0.03 eV
reaction energy: 0.24 ± 0.03 eV

reactant: Br[C:3]1=N[CH2:4]C1.CCS[CH:1]=[O:2]
product: CCS[C@@H:1]([OH:2])[C@@:3]1(Br)C[CH:4]=N1
bonds: broken C4–H5; formed C1–C3, O2–H5
barrier: 2.11 ± 0.03 eV
reaction energy: -0.25 ± 0.03 eV

reactant: Br[C:3]1=N[CH2:4]C1.CCS[CH:1]=[O:2]
product: CCS[C@H:1]([OH:2])[C@@:3]1(Br)C[CH:4]=N1
bonds: broken C4–H5; formed C1–C3, O2–H5
barrier: 2.12 ± 0.03 eV
reaction energy: -0.25 ± 0.03 eV

reactant: Br[C:3]1=N[CH2:4]C1.CCS[CH:1]=[O:2]
product: CCS[CH2:1][O:2][C:3]1(Br)C[CH:4]=N1
bonds: broken C4–H5; formed C1–H5, O2–C3
barrier: 2.18 ± 0.04 eV
reaction energy: -0.01 ± 0.03 eV

reactant: CN(C)/[CH:1]=N/[NH2:2]
product: CN(C)/[C-:1]=N/[NH3+:2]
bonds: broken C1–H3; formed N2–H3
barrier: 2.27 ± 0.02 eV
reaction energy: 2.00 ± 0.02 eV

reactant: C[N:2](/C=[N:1]/N)[CH3:3]
product: C/[N:2]=C/[N:1](N)[CH3:3]
bonds: broken N2–C3; formed N1–C3
barrier: 3.19 ± 0.02 eV
reaction energy: -0.02 ± 0.02 eV

reactant: CN(C)/[CH:1]=N/[NH2:2]
product: CN(C)[CH2:1]N=[NH:2]
bonds: broken N2–H3; formed C1–H3
barrier: 3.21 ± 0.02 eV
reaction energy: 0.48 ± 0.02 eV